[1,3] hydrogen shift: 15 computed examples (electronic energies, gas phase; closed-shell steps only)

(barrier; kcal/mol)
- C/C(O)=[O+]\CC1CCC1 → CC(=O)[OH+]CC1CCC1: 49.5 ± 0.4
- CC(C)(F)C(=S)CF → CC(C)(F)/C(S)=C\F: 57.5 ± 0.6
- O=C1C=C=NCC1[SiH3] → OC1=C=C=NCC1[SiH3]: 64.4 ± 0.6
- CC[C@H](N)/N=C/[C@H](C)Cl → CCC(N)N/C=C(\C)Cl: 71.0 ± 0.6
- CCC(C)=C(F)F → C/C=C(\C)C(F)F: 84.1 ± 0.5
- O=C(F)OC(=O)S → O=C(F)OC(O)=S: 37.4 ± 0.5
- N=C1[C@H](C[SiH3])CC2=NC[C@@H]12 → NC1=C2CN=C2CC1C[SiH3]: 76.3 ± 0.7
- COCC/C=C(/C)N → COCCCC(C)=N: 70.7 ± 0.6
- C/N=C(\C)C(C)NC → CN/C(C)=C(\C)NC: 66.0 ± 0.6
- N=C(F)C(=O)NO → N=C(F)/C(O)=N\O: 50.5 ± 0.5
- CCCS(=O)(=O)Cl → CCC=S(=O)(O)Cl: 69.0 ± 0.5
- CN/C=N/C(C)OC → C/N=C/NC(C)OC: 47.8 ± 0.6
- CC1=CC(=O)C(F)S1 → CC1=C=C(O)C(F)S1: 78.4 ± 0.6
- C=CCC(=C)[C@H](C)C[C@@H](C)S → C=C/C=C(/C)[C@H](C)C[C@@H](C)S: 76.8 ± 0.8
- C/N=C/C1(C)CN1 → C/N=[C-]/C1(C)C[NH2+]1: 66.5 ± 0.5